Isomers by computed energy, kcal/mol (gas phase, no zero-point energy; best shapes found; ±0.8 kcal/mol)

| isomer | energy |
|---|---|
| COC1=NCCCC1(Cl)C=O | 0.0 |
| COC1=N/CCCO/C=C\1Cl | 20.2 |
| CO/C=N/CCCC(Cl)=C=O | 27.0 |
| CO[C@]12N=CCC[C@@]1(Cl)[C@H]2O | 29.6 |
| C=C[C@](Cl)(C=O)[C@@H](N=C)OC | 38.3 |
| C=C[C@](Cl)(C=O)[C@H](N=C)OC | 38.7 |

---

| isomer | energy |
|---|---|
| CC1(F)CC=C(Br)C1 | 0.0 |
| C=C/C(Br)=C(/C)CF | 22.2 |
| CC1(CF)CC=C1Br | 26.9 |
| C[C@]12CC[C@@]1(Br)[C@@H]2F | 36.5 |
| C[C@@]12C[C@@H](C1)[C@]2(F)Br | 39.7 |